Loss of hydrogen fluoride, calculated barrier and reaction energy (electronic energies, gas phase; products apart; closed-shell steps only; from a machine-learned potential, ±0.6 kcal/mol)

(barrier, reaction energy; kcal/mol)
- C/C=C(/C)[C@@H](F)[C@H](C)Br → C/C=C(C)\C=C(\C)Br.F: 64.0, 11.8
- C#C[C@@H]1CN[C@]1(C)F → C#CC1CN=C1C.F: 45.4, 13.7
- C#C[C@@H]1CN[C@]1(C)F → C#CC1CNC1=C.F: 45.6, 20.1
- C/C=C(/C)[C@@H](F)[C@H](C)Br → C=C/C(C)=C/C(C)Br.F: 63.9, 10.4
- CN1BO[C@@H](Cl)[C@H](F)C1 → CN1BOC(Cl)=CC1.F: 72.5, 12.9
- CO[C@@H](C)[C@@](C)(F)C=N → COC(C)C(C)=C=N.F: 80.2, 19.8
- C[C@@H]1C=NS[C@@H](F)C1 → CC1C=CSN=C1.F: 57.8, 11.1
- FC1PCSS1 → C1=PCSS1.F: 49.5, 4.6
- C=N[C@@H](OC)[C@@H](F)OC → C=N/C(=C/OC)OC.F: 58.8, 15.9
- NC(O)C/C=C/F → C#CCC(N)O.F: 76.0, 22.3